Addition, calculated barrier and reaction energy (gas phase, no zero-point energy; relative to the pair in contact; closed-shell steps only)

barrier, reaction energy in kcal/mol
C/C=C/C#N.[F-]>>CC(F)[CH-]C#N  4 ± 1  +1 ± 1
C=C/C=C/c1ccco1.[O-]O>>C=CC([CH-]c1ccco1)OO  12 ± 1  0 ± 1
C/C=C\C1CO1.[CH2-]C#N>>C[CH-][C@@H](CC#N)[C@H]1CO1  21 ± 1  +11 ± 1
C=CC=C.[BH4-]>>[BH3-]C(C)C=C  35 ± 2  -31 ± 1
C#CC/C=C/C=C.[NH4+]>>C=C/C=C/C/C=C/[NH3+]  43 ± 1  -24 ± 1
C=C/C=C/O.CC(=O)[O-]>>C=C=C[C@@H](O)[C@](C)([O-])O  72 ± 1  +46 ± 1